Substituent effects on [R]c1ccccc1 with phosphaethene ([4+2] cycloaddition), computed (electronic energies, gas phase; relative to separate molecules; lowest routes found; from a machine-learned potential, ±3 kJ/mol)

R = dimethylamino: C=P.CN(C)c1ccccc1 → CN(C)C1=C[C@H]2C=C[C@@H]1PC2

R,barrier / kJ/mol,reaction energy / kJ/mol
dimethylamino,74,-38
cyclopropyl,75,-33
carbamoyl,75,-34
silyl,75,-39
trifluoromethyl,78,-35
methoxymethyl,79,-33
ethyl,81,-34